Calculated reactions (electronic energies, gas phase; closed-shell steps only; from a machine-learned potential)

Reactions of CC1(NCN)NS1
- C/C(=N\CN)[NH2+][S-]: barrier 47 ± 1 kcal/mol
- C=N.CC1(N)NS1: barrier 65 ± 1 kcal/mol

Reactions of C/C(NO)=C(/Br)C=O
- C[C@@]1([C@H](Br)C=O)NO1: barrier 70 ± 1 kcal/mol

Reactions of CCC(C)(O)/C(O)=C(/C)O
- CC/C(C)=C(\O)C(C)=O.O: barrier 35 ± 1 kcal/mol  (loss of water)
- C.CC/C(O)=C(/O)C(C)=O: barrier 59 ± 1 kcal/mol  (loss of methane)
- CC[C@@](C)(O)[C@@H](O)C(C)=O: barrier 64 ± 1 kcal/mol
- C=C(CC)/C(O)=C(/C)O.O: barrier 74 ± 1 kcal/mol  (loss of water)
- C/C(O)=C\O.CCC(C)=O: barrier 81 ± 1 kcal/mol
- C.CCC(=O)/C(O)=C(/C)O: barrier 81 ± 1 kcal/mol  (loss of methane)
- CC.CC(=O)/C(O)=C(/C)O: barrier 81 ± 1 kcal/mol  (loss of ethane)

Reactions of C=C(Cl)C1=N[C@@H](N)C[C@H]1O
- CC(Cl)=C=NC(N)CC=O: barrier 55 ± 1 kcal/mol
- C=C(Cl)C(=N)C(O)CC=N: barrier 61 ± 1 kcal/mol
- C=C(Cl)C1=NC(N)C=C1.O: barrier 70 ± 1 kcal/mol  (loss of water)
- N[C@H]1C[C@H]2OC[C@H](Cl)C2=N1: barrier 78 ± 1 kcal/mol
- C=C(Cl)/C(=N/C=N)C(C)O: barrier 88 ± 1 kcal/mol
- C=C(Cl)/C=N/C(N)CC=O: barrier 90 ± 1 kcal/mol
- C=C(Cl)/C(C=O)=N/C(C)N: barrier 94 ± 1 kcal/mol

Reactions of COCC1(C)CCC1=S
- COCC1(C)CC=C1S: barrier 59 ± 1 kcal/mol
- C=C(CCC=S)COC: barrier 67 ± 1 kcal/mol
- COC1(C)CCCC1=S: barrier 88 ± 1 kcal/mol

Reactions of S[C@@]1(Br)C[C@@H]1Cl
- C=CC(S)(Cl)Br: barrier 47 ± 2 kcal/mol
- Br.S=C1CC1Cl: barrier 52 ± 1 kcal/mol  (loss of hydrogen bromide)
- S=C(Br)CCCl: barrier 62 ± 1 kcal/mol
- Br.SC1=CC1Cl: barrier 62 ± 2 kcal/mol  (loss of hydrogen bromide)
- CC(Cl)C(=S)Br: barrier 63 ± 1 kcal/mol
- ClCC1(Br)CS1: barrier 73 ± 2 kcal/mol
- S[C@@H]1C[C@]1(Cl)Br: barrier 74 ± 1 kcal/mol

Reactions of CC(N)C(N)(N)OC=N
- CC(N)=C(N)N.NC=O: barrier 24 ± 1 kcal/mol
- CC(N)C(=N)N.NC=O: barrier 54 ± 1 kcal/mol
- CC(N)C(N)(N)O.[C-]#[NH+]: barrier 80 ± 1 kcal/mol

Reactions of COC1OC(=S)C(F)=C=C1C
- CO/C=C(/C)C#CF.O=C=S: barrier 20 ± 1 kcal/mol  (retro-[4+2] cycloaddition)
- CC#CC(F)=C=S.COC=O: barrier 45 ± 1 kcal/mol  (retro-[4+2] cycloaddition)